Isomers by computed energy, kcal/mol (gas phase, no zero-point energy; best shapes found; ±0.6 kcal/mol)

CONSC(=N)CO < CONSC1(O)CN1 < CONS/C(C)=N\O < C=C(NO)SNOC
0.0, 18.2, 23.6, 40.2